Computed reactions, easiest found (gas phase, electronic energies; products in contact)

reactant: C=CN(C)OC(O)=C=S
product: C=C[N-]C.O=C(O)C#[S+]
reaction energy: -0.77 ± 0.09 eV
barrier: 0.34 ± 0.03 eV

reactant: C=CN(C)OC(O)=C=S
product: C/N=C\CC(=S)C(=O)O
reaction energy: -3.38 ± 0.03 eV
barrier: 0.47 ± 0.03 eV

reactant: C=CN(C)OC(O)=C=S
product: C=CN(C)C(=S)C(=O)O
reaction energy: -3.83 ± 0.03 eV
barrier: 0.49 ± 0.03 eV